Easiest reactions found, calculated (electronic energies, gas phase; reactants and products apart; closed-shell steps only)

{"reactant": "COP(=O)(OC)OCC1CC1", "reactions_kcal_mol": [{"product": "COP1(O)(OCC2CC2)CO1", "barrier": 68.7, "reaction_energy": 47.2, "error": 0.8}, {"product": "COP1(O)(OC)OC1C1CC1", "barrier": 70.7, "reaction_energy": 47.7, "error": 0.8}, {"product": "C=C(C)COP(=O)(OC)OC", "barrier": 71.6, "reaction_energy": -7.6, "error": 2.1}, {"product": "CC/C=C/OP(=O)(OC)OC", "barrier": 74.8, "reaction_energy": -6.6, "error": 2.1}, {"product": "C=CCCOP(=O)(OC)OC", "barrier": 75.3, "reaction_energy": -5.7, "error": 2.1}, {"product": "C=C1CC1.COP(=O)(O)OC", "barrier": 76.2, "reaction_energy": 25.2, "error": 0.8}]}

{"reactant": "COCOP(=O)(OC)OC", "reactions_kcal_mol": [{"product": "C=O.COP(=O)(OC)OC", "barrier": 63.6, "reaction_energy": 14.7, "error": 0.7, "type": "loss of formaldehyde"}, {"product": "COP1(O)(OC)COCO1", "barrier": 69.3, "reaction_energy": 32.5, "error": 0.8}, {"product": "COC1OP1(O)(OC)OC", "barrier": 70.9, "reaction_energy": 47.2, "error": 0.7}, {"product": "C=O.COCO[PH](=O)OC", "barrier": 106.2, "reaction_energy": 45.0, "error": 0.7, "type": "loss of formaldehyde"}]}

{"reactant": "COP(=O)(OC)OCCF", "reactions_kcal_mol": [{"product": "C=CF.COP(=O)(O)OC", "barrier": 50.8, "reaction_energy": 13.2, "error": 0.7}, {"product": "COP1(O)(OCCF)CO1", "barrier": 68.0, "reaction_energy": 48.0, "error": 0.7}, {"product": "C=COP(=O)(OC)OC.F", "barrier": 68.0, "reaction_energy": 11.4, "error": 0.7, "type": "loss of hydrogen fluoride"}, {"product": "COP1(F)(OC)OCCO1", "barrier": 79.7, "reaction_energy": 7.4, "error": 0.7}]}

{"reactant": "C=CC=C.FC(F)c1ccc[nH]1", "reactions_kcal_mol": [{"product": "C=C[C@H]1C[C@@H]2C=C[C@@]1(C(F)F)N2", "barrier": 28.4, "reaction_energy": -1.7, "error": 0.8, "type": "[4+2] cycloaddition"}, {"product": "C=C[C@H]1C[C@H]2C=C[C@]1(C(F)F)N2", "barrier": 28.9, "reaction_energy": -1.4, "error": 0.9, "type": "[4+2] cycloaddition"}, {"product": "C=C[C@H](C)[C@H]1C=NC(C(F)F)=C1", "barrier": 48.1, "reaction_energy": -3.6, "error": 0.9, "type": "addition"}, {"product": "C/C=C\\CC(F)(F)c1ccc[nH]1", "barrier": 49.8, "reaction_energy": -26.6, "error": 2.2, "type": "addition"}, {"product": "C/C=C/CC1C=CN=C1C(F)F", "barrier": 52.6, "reaction_energy": -6.2, "error": 0.9, "type": "addition"}, {"product": "C=C=CC[C@H]1C=CN[C@@H]1C(F)F", "barrier": 57.7, "reaction_energy": 13.6, "error": 0.8, "type": "addition"}, {"product": "C/C=C/Cc1ccc(C(F)F)[nH]1", "barrier": 69.2, "reaction_energy": -25.7, "error": 0.9, "type": "addition"}]}

{"reactant": "C=CC=C.COC(=O)c1ccc[nH]1", "reactions_kcal_mol": [{"product": "C=C[C@H]1C[C@H]2C=C[C@]1(C(=O)OC)N2", "barrier": 30.2, "reaction_energy": 5.6, "error": 0.9, "type": "[4+2] cycloaddition"}, {"product": "COC(=O)[C@]12CC=CC[C@H]1C=CN2", "barrier": 33.1, "reaction_energy": -12.4, "error": 0.9, "type": "[4+2] cycloaddition"}, {"product": "C=C[C@H]1C[C@@H]2C=CNC2=C(OC)O1", "barrier": 47.9, "reaction_energy": 25.3, "error": 0.9, "type": "[4+2] cycloaddition"}, {"product": "C/C=C/CC1C=CN=C1C(=O)OC", "barrier": 54.4, "reaction_energy": -0.3, "error": 0.9, "type": "addition"}, {"product": "C=C=CCC(O)(OC)c1ccc[nH]1", "barrier": 60.4, "reaction_energy": 17.1, "error": 0.9, "type": "addition"}]}

{"reactant": "C=CC=C.c1c[nH]c(-c2ccco2)c1", "reactions_kcal_mol": [{"product": "C=C[C@H]1C[C@@H]2C=C[C@@]1(c1ccc[nH]1)O2", "barrier": 24.0, "reaction_energy": -7.2, "error": 1.0, "type": "[4+2] cycloaddition"}, {"product": "C=CCCC1C=C=C(c2ccco2)N1", "barrier": 93.7, "reaction_energy": 43.7, "error": 1.0, "type": "addition"}]}